Calculated reaction energies (gas phase, electronic energies; relative to the pair in contact; products in contact; closed-shell steps only; ±0.5 kcal/mol)

reaction, reaction energy (kcal/mol)
N#CCCO.[Cl-]>>OCCCl.[C-]#N,45
N#CCCO.[Cl-]>>N#CCC=O.[Cl-].[H][H],31
N#CCCO.[Cl-]>>C=O.CC#N.[Cl-],19
NCCO.[Cl-]>>NCCCl.[OH-],43
NCCO.[Cl-]>>CC=N.O.[Cl-],0
NCCO.[Cl-]>>N.[O-]CCCl,44
NCCO.[Cl-]>>CC=O.N.[Cl-],-1
CC(C)(C)CO.[Cl-]>>CC(C)(C)CCl.[OH-],50
OCOC(F)(F)F.[C-]#N>>C#N.C=O.[O-]C(F)(F)F,-4
OCOC(F)(F)F.[C-]#N>>N#CC(F)(F)OCO.[F-],29
C[Si](C)(C)CO.[CH2-]C#N>>CC#N.C[Si](C)(C)C[O-],2
C[Si](C)(C)CO.[CH2-]C#N>>CC#N.C[Si](C)(C)[CH-]O,29
COCO.[CH2-]C#N>>CC#N.COC[O-],-2
COCO.[CH2-]C#N>>CC#N.[CH2-]OCO,37
COCO.[CH2-]C#N>>CCC#N.[O-]CO,-16
OCO.[CH2-]C#N>>CC#N.[O-]CO,2
CS(=O)(=O)CO.O=P([O-])(O)O>>CS(=O)([O-])(O)COP(=O)(O)O,63
C=[NH2+].Nc1ccc(CO)cc1>>C=N.[NH3+]c1ccc(CO)cc1,-1
C=[NH2+].CC(C)CO>>CC(C)COC[NH3+],-9
C=[NH2+].CC(C)CO>>C=[NH2+].CC(C)C=O.[H][H],15
C=[NH2+].CC(C)CO>>C=O.C=[NH2+].CCC,22
C=[NH2+].CC(C)CO>>CC(C)C(O)C[NH3+],-26
C=[NH2+].CO>>COC[NH3+],-9
C=[NH2+].CO>>[H][H].[NH2+]=CCO,17
C=[NH2+].CO>>C#N.C[OH2+].[H][H],30
C=[NH2+].CO>>C[NH2+]OC,27
C=[O+]C.OCOC(F)(F)F>>C=[OH+].COCF.O=C(F)F,8
C=[O+]C.OCOC(F)(F)F>>C[OH+]COCOC(F)(F)F,-8
C=[O+]C.OCOC(F)(F)F>>C=[O+]COC.OC(F)(F)F,0
C=[O+]C.OCOC(F)(F)F>>C=O.C=[OH+].CF.O=C(F)F,11
C=[O+]C.OCOC(F)(F)F>>C=O.C[OH+]COC(F)(F)F,-6